Calculated start, saddle point and product (gas phase, no zero-point energy; ±0.6 kcal/mol)

CO[C@@]12C[C@@H](O1)N(C)C2 → COC1([O-])CC=[N+](C)C1 (ring opening)

Start (Å)
C -1.44 2.23 -0.61
O -0.99 1.76 0.65
C -0.34 0.57 0.59
C 0.03 -0.18 1.86
C -0.05 -1.31 0.84
O -1.15 -0.60 0.18
N 1.12 -1.08 -0.01
C 1.11 -1.91 -1.20
C 0.90 0.36 -0.30
H -2.02 1.47 -1.12
H -2.06 3.10 -0.41
H -0.60 2.53 -1.24
H -0.81 -0.20 2.56
H 0.98 0.02 2.34
H -0.26 -2.35 1.06
H 1.96 -1.64 -1.83
H 1.23 -2.95 -0.91
H 0.19 -1.80 -1.79
H 0.66 0.52 -1.35
H 1.74 0.98 -0.00

Saddle point (Å), 18.4 kcal/mol above the start
C -1.56 2.35 -0.49
O -0.86 1.84 0.63
C -0.49 0.51 0.46
C -0.07 -0.23 1.75
C 0.25 -1.41 0.90
O -1.41 -0.35 -0.03
N 1.07 -1.09 -0.08
C 1.30 -2.00 -1.19
C 0.85 0.34 -0.35
H -2.38 1.69 -0.76
H -1.94 3.33 -0.20
H -0.90 2.47 -1.35
H -0.94 -0.39 2.39
H 0.79 0.14 2.31
H 0.03 -2.45 1.10
H 2.24 -1.74 -1.68
H 1.36 -3.02 -0.82
H 0.47 -1.91 -1.90
H 0.72 0.49 -1.42
H 1.67 0.95 0.03

Product (Å), +8.3 kcal/mol from the start
C -1.47 2.65 -0.23
O -0.72 1.83 0.64
C -0.72 0.44 0.24
C -0.29 -0.36 1.56
C 0.42 -1.48 0.97
O -1.76 -0.00 -0.34
N 0.92 -1.20 -0.20
C 1.53 -2.15 -1.10
C 0.62 0.17 -0.60
H -2.45 2.21 -0.42
H -1.58 3.61 0.27
H -0.96 2.80 -1.19
H -1.13 -0.65 2.18
H 0.39 0.29 2.12
H 0.49 -2.50 1.33
H 2.53 -1.82 -1.37
H 1.58 -3.12 -0.62
H 0.91 -2.21 -1.99
H 0.47 0.21 -1.67
H 1.42 0.83 -0.28

Bond lengths, start to saddle to product (Å; atoms in order): C5–O6 1.46, 2.18, 2.94